Calculated barriers (electronic energies, gas phase; relative to separate molecules; from a machine-learned potential, ±3 kJ/mol)

reaction, barrier (kJ/mol)
CCC(C)(OC)P(O)OC>>CC/C(C)=[P+](\[O-])OC.CO,176
CCC(C)(OC)P(O)OC>>C/C=C(\C)P(O)OC.CO,259
CCC(C)(OC)P(O)OC>>CCC(C)OC.COP=O,286
CCC(C)(OC)P(O)OC>>C=O.CCC(C)(OC)PO,310
C=C(S)C(C)=N.CN1N=C1N>>CC(=N)C(=S)CN1C(N)N1C,133
C=C(S)C(C)=N.CN1N=C1N>>CC(=N)C(C)(S)N1C(=N)N1C,158
C=C(S)C(C)=N.CN1N=C1N>>CC(=N)C(S)CN1C(=N)N1C,167